Easiest reactions found, calculated (electronic energies, gas phase; relative to separate molecules; closed-shell steps only)

product, reaction energy, barrier (kcal/mol)

COc1ccc(O)cc1
COC1=CCC(=O)C=C1	15.7 ± 0.4	72.3 ± 0.4
O[C@@H]1C=C[C@]2(C=C1)CO2	37.3 ± 0.4	95.2 ± 0.4
C#CC1C=C1.CNCC(=O)Cl
C#CC1=C[C@H]1[C@@](O)(Cl)CNC	-16.9 ± 0.8	33.5 ± 0.8
C=C(O/C(Cl)=C/NC)C1C=C1	-16.0 ± 0.8	36.0 ± 0.8
CNCC(O)(Cl)C=C=C1C=C1	-6.5 ± 0.8	37.7 ± 0.8